Ring opening, calculated (electronic energies, gas phase)

barrier in kJ/mol
- FC(F)(F)N1C[C@@H]1[C@H]1CO1 → C=[N+]([CH-]C1CO1)C(F)(F)F: 216 ± 3
- CCC1(C(C)=O)CC=C1F → C=C/C(F)=C(\CC)C(C)=O: 171 ± 3
- CC1(OC#CN)CC=N1 → C=C/N=C(\C)OC#CN: 129 ± 3
- BNC12OCN1S2 → BNC1=[N+]([S-])CO1: 42 ± 2
- C=C(C(=O)Cl)N1C=C1/N=C/C → C=C(/N=C\[C]/N=C\C)C(=O)Cl: 36 ± 3
- C=CC1CN1C(N)=O → C=C[CH-][N+](=C)C(N)=O: 143 ± 3
- S=NC1NO1 → [O-]/[NH+]=C/N=S: 114 ± 9
- BN1SC(C(C)=O)=C1C → BN=C(C)C(=S)C(C)=O: 134 ± 9
- [SiH3]N1CC1 → C=[N+]([CH2-])[SiH3]: 191 ± 1